Calculated barriers (gas phase, electronic energies; relative to separate molecules; ±0.5 kcal/mol)

reaction, barrier (kcal/mol)
C=CC=C.CC(=O)C(C)=C=O -> CC(=O)C1(C)CC=CCC1=O | 28.7
C=CC=C.CC(=O)C(C)=C=O -> CC(=C=O)C1(C)CC=CCO1 | 36.3
C=CC=C.CC(=O)C(C)=C=O -> C=CC(C)C(=O)C(=C)C(C)=O | 42.3
C=CC=C.CC(=O)C(C)=C=O -> C=CC(=C)C(C)(O)C(C)=C=O | 77.1
C=CC=C.CC(=O)C(C)=C=O -> C=CC(C)CC(=O)C(C)=C=O | 85.3
CNC=C=C(C)S -> C[NH2+]C=C=C(C)[S-] | 30.9
CNC=C=C(C)S -> CN/C=C/C(C)=S | 36.6
CNC=C=C(C)S -> CC#C/C=N/C.S | 37.4
CNC=C=C(C)S -> C/N=C/C=C(\C)S | 46.7
CNC=C=C(C)S -> C#CC(C)S.C=N | 54.5